Retro-[2+2] cycloaddition: 10 computed examples (electronic energies, gas phase; products apart; closed-shell steps only; from a machine-learned potential)

(barrier, reaction energy; kcal/mol)
- O=C1N[C@H](c2ccccc2)[C@@H]1c1ccncc1 → C(=C/c1ccncc1)/c1ccccc1.N=C=O: 50.8 ± 1.2, 9.4 ± 1.2
- O=C[C@H]1NC(=O)[C@@H]1c1ccc(Cl)cc1 → N=C=O.O=C/C=C/c1ccc(Cl)cc1: 51.4 ± 1.0, 2.8 ± 1.0
- CC(C)[C@H]1C(=O)N[C@H]1B(O)O → CC(C)/C=C\B(O)O.N=C=O: 53.3 ± 0.8, 9.3 ± 0.8
- C[Si](C)(C)C1CNC1=O → C=N.C[Si](C)(C)C=C=O: 54.6 ± 0.6, 30.4 ± 0.6
- O=C1CC(Br)N1 → C=CBr.N=C=O: 55.5 ± 0.4, 12.8 ± 0.4
- C=CC[C@H]1C(=O)N[C@@H]1NC(C)=O → C=CCC=C=O.CC(=O)NC=N: 57.8 ± 0.8, 30.9 ± 0.8
- O=C1CC(c2ccc(C(F)(F)F)cc2)N1 → C=C=O.N=Cc1ccc(C(F)(F)F)cc1: 61.6 ± 1.1, 31.9 ± 1.1
- CN(C)C1CNC1=O → C=N.CN(C)C=C=O: 61.6 ± 0.6, 44.9 ± 0.6
- CC[C@H]1NC(=O)[C@@H]1N(C)C → CCC=N.CN(C)C=C=O: 67.4 ± 0.7, 42.8 ± 0.7
- CC(C)[C@H]1C(=O)N[C@H]1B(O)O → CC(C)C=C=O.N=CB(O)O: 67.8 ± 0.8, 35.9 ± 0.8